Computed reactions and barriers (gas phase, electronic energies; relative to separate molecules; products apart, ions in contact; closed-shell steps only; machine-learned potential)

CC(C)(C)[O+:2]1[CH2:1][C@H:3]1[C@H]1CO1 → CC(C)(C)/[O+:2]=[C:3](\C1CO1)[CH3:1] (rearrangement): broken C1–O2, C3–H4; formed C1–H4; activation energy 40 ± 1 kcal/mol   ΔE -26 ± 1 kcal/mol

C=C=C(CC(=C)O)[CH:1]([CH3:2])[F:3] → C=C=C(CC(=C)O)[CH:1]=[CH2:2].[FH:3] (loss of hydrogen fluoride): broken C1–F3, C2–H4; formed F3–H4; activation energy 65 ± 1 kcal/mol   ΔE +13 ± 1 kcal/mol

C=C(O)[CH2:2]C(C(C)F)=[C:1]=C → C=C(O)/[CH:2]=C(\C(C)F)[CH:1]=C ([1,3] hydrogen shift): broken C2–H3; formed C1–H3; activation energy 67 ± 1 kcal/mol   ΔE -14 ± 1 kcal/mol

CCC(=[NH:1])[CH:2](C)[SiH3] → CC/C([NH2:1])=[C:2](\C)[SiH3] ([1,3] hydrogen shift): broken C2–H3; formed N1–H3; activation energy 58 ± 1 kcal/mol   ΔE +2 ± 1 kcal/mol

CC([SiH3])C([CH2:1]C)=[NH:2] → CC([SiH3])/C(=[CH:1]\C)[NH2:2] ([1,3] hydrogen shift): broken C1–H3; formed N2–H3; activation energy 66 ± 1 kcal/mol   ΔE +5 ± 1 kcal/mol

CC[C:1](C(C)[SiH3:3])=[NH:2] → CC[C@@H:1]1[C@H](C)[SiH2:3][NH:2]1 (rearrangement): broken Si3–H4; formed C1–H4, N2–Si3; activation energy 68 ± 1 kcal/mol   ΔE -10 ± 1 kcal/mol

CC[C:1](=N)[CH:2](C)[SiH3:3] → CC[CH:1]=N.C[CH:2]=[SiH2:3] (fragmentation): broken C1–C2, Si3–H4; formed C1–H4; activation energy 87 ± 1 kcal/mol   ΔE +46 ± 1 kcal/mol

C[CH:2](C(=N)C[CH3:1])[SiH3:3] → C[CH2:2]C(=N)C[CH2:1][SiH3:3] (rearrangement): broken C1–H4, C2–Si3; formed C1–Si3, C2–H4; activation energy 92 ± 1 kcal/mol   ΔE 0 ± 1 kcal/mol

CC([SiH3])[C:2]([CH2:1]C)=[NH:3] → CC([SiH3])[C:2]#[N:3].C[CH3:1] (loss of ethane): broken C1–C2, N3–H4; formed C1–H4; activation energy 101 ± 1 kcal/mol   ΔE +6 ± 1 kcal/mol

BrCC#CC1=N[CH2:1][CH2:2]1 → BrCC#CC(N=[CH2:1])=[CH2:2] (ring opening): broken C1–C2; activation energy 36 ± 1 kcal/mol   ΔE -4 ± 1 kcal/mol

BrCC#C[C:1]1=[N:2][CH2:3][CH2:4]1 → BrCC#C[C:1]#[N:2].[CH2:3]=[CH2:4] (retro-[2+2] cycloaddition): broken C1–C4, N2–C3; activation energy 55 ± 2 kcal/mol   ΔE +2 ± 1 kcal/mol

Br[CH2:1]C#CC1=[N:2]CC1 → Br[CH:1]=C=C=C1CC[NH:2]1 ([1,5] hydrogen shift): broken C1–H3; formed N2–H3; activation energy 59 ± 1 kcal/mol   ΔE +10 ± 1 kcal/mol

BrC[C:1]#CC1=N[CH2:2]C1 → BrC[CH:1]=C=C1C[CH:2]=N1 ([1,5] hydrogen shift): broken C2–H3; formed C1–H3; activation energy 82 ± 1 kcal/mol   ΔE +3 ± 1 kcal/mol

C[C:3](=C=[CH:4]CCF)[CH2:2][CH3:1] → C[C:3]#C[CH2:4]CCF.[CH2:1]=[CH2:2] (loss of ethylene): broken C1–H5, C2–C3; formed C4–H5; activation energy 58 ± 1 kcal/mol   ΔE +26 ± 1 kcal/mol

CCC(C)=C=C[CH2:1][CH2:2][F:3] → CCC(C)=C=C[CH:1]=[CH2:2].[FH:3] (loss of hydrogen fluoride): broken C1–H4, C2–F3; formed F3–H4; activation energy 62 ± 1 kcal/mol   ΔE +9 ± 1 kcal/mol

CC[C:1](C)=C=[CH:2][CH2:3][CH2:4]F → CC[CH:1](C)C#[CH:2].F[CH:4]=[CH2:3] (fragmentation): broken C2–C3, C4–H5; formed C1–H5; activation energy 62 ± 1 kcal/mol   ΔE +28 ± 1 kcal/mol

CNSC(=N)N.O=[CH:1][SH:2] → CNSC(=N)N.[O+]#[C-:1].[SH2:2] (loss of hydrogen sulfide): broken C1–S2, C1–H3; formed S2–H3; activation energy 28 ± 1 kcal/mol   ΔE +2 ± 1 kcal/mol

CC1=N[S:1][CH:2]([NH:3]O)N(C)C1 → C/C(CN(C)/[CH:2]=[N:3]/O)=N/[SH:1] (rearrangement): broken S1–C2, N3–H4; formed S1–H4; activation energy 41 ± 1 kcal/mol   ΔE +6 ± 1 kcal/mol

CC1=NS[CH:1]([NH:2]O)[N:3](C)C1 → C/C(C[NH:3]C)=N/S/[CH:1]=[N:2]\O (rearrangement): broken C1–N3, N2–H4; formed N3–H4; activation energy 61 ± 1 kcal/mol   ΔE +5 ± 1 kcal/mol

CC1=NS[CH:1]([NH:2][OH:3])N(C)C1 → CC1=NS[C:1](=[NH:2])N(C)C1.[OH2:3] (loss of water): broken C1–H4, N2–O3; formed O3–H4; activation energy 64 ± 1 kcal/mol   ΔE -36 ± 1 kcal/mol

CS[C@@H:1]1[CH2:2][C@@:3]1(C)[Br:4] → CS[CH:1]([C:3](C)=[CH2:2])[Br:4] (rearrangement): broken C1–C2, C3–Br4; formed C1–Br4; activation energy 39 ± 1 kcal/mol   ΔE -7 ± 1 kcal/mol

C[S:1][C@@H]1C[C@@:2]1(C)[Br:3] → C[S+:1]1C2C[C:2]21C.[Br-:3] (loss of bromide): broken C2–Br3; formed S1–C2; activation energy 57 ± 1 kcal/mol   ΔE +52 ± 1 kcal/mol

CS[C@@H]1C[C@@:1]1([CH3:2])[Br:3] → CSC1C[C:1]1=[CH2:2].[BrH:3] (loss of hydrogen bromide): broken C1–Br3, C2–H4; formed Br3–H4; activation energy 64 ± 1 kcal/mol   ΔE +32 ± 1 kcal/mol

C[S:1][C@@H:2]1[CH2:3][C@@:4]1(C)Br → C[S:1][C:4](C)(Br)[CH:2]=[CH2:3] (rearrangement): broken S1–C2, C3–C4; formed S1–C4; activation energy 66 ± 2 kcal/mol   ΔE -6 ± 1 kcal/mol

CS[C@@H]1[CH2:1][C@@:2]1(C)[Br:3] → CS[C@@H]1[C@@H:1]([Br:3])[C@H:2]1C (rearrangement): broken C1–H4, C2–Br3; formed C1–Br3, C2–H4; activation energy 89 ± 1 kcal/mol   ΔE +1 ± 1 kcal/mol